[1,5] shift of a group, calculated reaction energy and barrier (gas phase, electronic energies; closed-shell steps only)

reaction energy, barrier in kcal/mol
COCO/C=C1/CCC1=O → COCOC1=C(C=O)CC1: 3 ± 1, 39 ± 1
C=C(C#CC)C(O)=C1CC1 → C=C1CCC(C#CC)=C1O: -40 ± 1, 41 ± 2
CN=C=CN=O → CO/N=C\C#N: -30 ± 1, 42 ± 1
C=C1CC(=C)C1=C(N)OC → C=C1CC(CC)=C1C(N)=O: -34 ± 1, 46 ± 2
C=C1C=C(N)C(Cl)C1 → NC1=CCC(CCl)=C1: 4 ± 1, 51 ± 1
CC(C)(Cl)/C(=C/C=S)CO → C=C(/C=C\SO)C(C)(C)Cl: 8 ± 1, 53 ± 1
FC(=S)C1=NC(S)CO1 → F/C(SS)=C1/N=CCO1: 5 ± 1, 53 ± 1
CO/C(Cl)=C(\C#N)C=O → CN=C=C(C=O)C(=O)Cl: -7 ± 1, 61 ± 1
C=C1C(Br)=C(N(C)C)NC1C → CC1C/C1=C(\Br)C(=N)N(C)C: 23 ± 1, 62 ± 1
C=C(C#CCl)C1=CC1O → OCC(C#CCl)=C1C=C1: 9 ± 1, 67 ± 1
CCC(=N)CC#CC1=NOC1 → C=C=C=C1CON1C(=N)CC: 16 ± 1, 82 ± 1
C=C(CN)N=C=CC → C#C/N=C(\CC)CN: 6 ± 1, 87 ± 1